Calculated barriers for different R in [R]CC(=O)OC(C)=O with hydrogen fluoride (addition) (electronic energies, gas phase; relative to separate molecules; lowest routes found; from a machine-learned potential, ±0.03 eV)

R = isopropenyl: C=C(C)CC(=O)OC(C)=O.F → C=C(C)CC(=O)OC(C)(O)F

barrier, reaction energy (eV)
- vinyl  1.37  -0.46
- dimethylamino  1.71  -0.19
- benzyl  1.48  -0.44
- trifluoromethoxy  1.47  -0.37
- chloro  1.46  -0.38
- cyano  1.66  -0.38
- methoxymethyl  1.39  -0.36
- isopropenyl  1.54  -0.42
- methylsulfinyl  1.69  -0.31
- cyclopropyl  1.36  -0.46
- formyl  1.66  -0.35
- trimethylsilyl  1.37  -0.37
- dihydroxyboryl  1.18  -0.46
- cyclobutyl  1.37  -0.46
- H  1.37  -0.46
- hydroxy  1.48  -0.28